Calculated reactions, lowest barriers found (gas phase, no zero-point energy; reactants and products apart; closed-shell steps only; from a machine-learned potential)

# COCc1ccc(C(=O)OC)cc1
* C=O.COC(=O)c1ccc(C)cc1, barrier 324 ± 9 kJ/mol, ΔE = 31 ± 2 kJ/mol
* COC(=O)C1=CC2COCC2=CC1, barrier 386 ± 2 kJ/mol, ΔE = 72 ± 2 kJ/mol

# BO.Fc1ccccc1
* OB[C@H]1C=CC=C[C@@H]1F, barrier 154 ± 3 kJ/mol, ΔE = -1 ± 3 kJ/mol
* OBc1ccc(F)cc1.[H][H], barrier 165 ± 3 kJ/mol, ΔE = -9 ± 3 kJ/mol
* OBc1cccc(F)c1.[H][H], barrier 166 ± 3 kJ/mol, ΔE = -7 ± 3 kJ/mol
* OBC1(F)C=CC=CC1, barrier 175 ± 3 kJ/mol, ΔE = 8 ± 3 kJ/mol
* OBC1C=CCC=C1F, barrier 197 ± 3 kJ/mol, ΔE = 0 ± 3 kJ/mol
* OBC1(F)C=CCC=C1, barrier 205 ± 3 kJ/mol, ΔE = 7 ± 3 kJ/mol
* OBC1C=CCC(F)=C1, barrier 207 ± 3 kJ/mol, ΔE = 1 ± 3 kJ/mol

# O=C(CF)/N=C\OC(F)(F)F
* O=C(CF)/N=C\F.O=C(F)F, barrier 233 ± 3 kJ/mol, ΔE = 38 ± 3 kJ/mol